Reactions found by calculation (gas phase, electronic energies; products apart; ±3 kJ/mol)

C1=CCN(C([NH2:1])=[O:2])C=C1 → C1=CCN(C(=[NH:1])[OH:2])C=C1 ([1,3] hydrogen shift): broken N1-H3; formed O2-H3; energy change 64 kJ/mol, barrier 196 kJ/mol

O=[C:2]([N:1]1C=CC=CC1)[NH2:3] → C1=CC[NH:1]C=C1.O=[C:2]=[NH:3] (loss of isocyanic acid): broken N1-C2, N3-H4; formed N1-H4; energy change 102 kJ/mol, barrier 217 kJ/mol

N[C:3](=O)[N:2]1C=CC=[CH:1]C1 → N[C:3](=O)[CH:1]1C=CC=[N:2]C1 ([1,5] shift of a group): broken N2-C3; formed C1-C3; energy change 29 kJ/mol, barrier 234 kJ/mol

NC(=O)N1C=[CH:1]C=C[CH2:2]1 → NC(=O)[N+]1=C[CH2:1]C=C[CH-:2]1 (hydrogen shift): broken C2-H3; formed C1-H3; energy change 125 kJ/mol, barrier 239 kJ/mol

NC(=O)N1[CH:2]=CC=[CH:1][CH2:3]1 → NC(=O)N1[C@@H:2]2C=C[CH2:1][C@H:3]12 (rearrangement): broken C3-H4; formed C1-H4, C2-C3; energy change 77 kJ/mol, barrier 281 kJ/mol

O=[C:3]([N:2]1C=[CH:1]C=CC1)[NH2:4] → C1=C[CH2:1]C=[N:2]C1.O=[C:3]=[NH:4] (loss of isocyanic acid): broken N2-C3, N4-H5; formed C1-H5; energy change 99 kJ/mol, barrier 286 kJ/mol